Calculated reaction path (gas phase, electronic energies; machine-learned potential, ±0.02 eV)

S=C1SCCC(Br)S1 → Br.S=C1SC=CCS1 (loss of hydrogen bromide)

Start (Å)
S -3.29 1.61 -0.63
C -1.82 0.94 -0.37
S -0.44 1.97 -0.39
C 1.03 0.93 -0.19
C 0.84 -0.25 0.74
C -0.10 -1.30 0.18
Br 0.62 -2.05 -1.48
S -1.81 -0.76 -0.01
H 1.78 1.61 0.22
H 1.37 0.59 -1.17
H 0.45 0.08 1.70
H 1.81 -0.73 0.91
H -0.17 -2.15 0.85

Saddle point (Å), 1.99 eV above the start
S -3.31 1.63 -0.95
C -1.85 1.09 -0.48
S -0.55 2.12 -0.06
C 0.87 1.00 -0.16
C 0.79 -0.22 0.72
C -0.40 -1.01 0.63
Br 1.57 -2.61 -1.06
S -1.78 -0.67 -0.25
H 1.73 1.61 0.10
H 0.97 0.68 -1.20
H 1.17 -0.12 1.74
H 1.47 -1.03 0.21
H -0.41 -1.98 1.10

Product (Å), 0.60 eV from the start
S -3.26 1.68 -1.11
C -1.87 1.09 -0.48
S -0.57 2.14 -0.06
C 0.84 1.00 -0.00
C 0.64 -0.09 0.99
C -0.46 -0.86 0.95
Br 2.06 -2.24 -1.77
S -1.77 -0.64 -0.18
H 1.70 1.62 0.25
H 0.99 0.60 -1.01
H 1.37 -0.24 1.77
H 1.22 -1.91 -0.66
H -0.62 -1.66 1.66

Changing bonds at start, saddle and product (Å; atoms numbered as listed): C5–H12 1.09, 1.18, 2.53; C6–Br7 1.97, 3.05, 3.96; Br7–H12 2.98, 2.03, 1.42


NC[C@H](S)[C@@H](N)Cl → Cl.N=CC(S)CN (loss of hydrogen chloride)

Start (Å)
N -1.44 -1.65 -0.92
C -0.09 -1.46 -0.41
C 0.32 0.02 -0.45
S 2.10 0.05 -0.86
C 0.12 0.76 0.87
N 0.41 2.14 0.74
Cl -1.61 0.47 1.47
H -1.61 -2.63 -1.09
H -2.12 -1.33 -0.24
H 0.08 -1.84 0.60
H 0.58 -2.01 -1.08
H -0.24 0.52 -1.24
H 2.30 1.34 -0.59
H 0.73 0.32 1.65
H 0.33 2.62 1.63
H -0.21 2.58 0.08

Saddle point (Å), 0.83 eV above the start
N -1.41 -1.13 -0.62
C 0.02 -1.33 -0.54
C 0.71 0.04 -0.59
S 2.51 -0.20 -0.59
C 0.34 0.79 0.62
N -0.34 1.89 0.58
Cl -1.60 -0.01 2.48
H -1.87 -1.97 -0.94
H -1.78 -0.91 0.31
H 0.35 -1.86 0.36
H 0.37 -1.89 -1.41
H 0.39 0.55 -1.49
H 2.83 1.08 -0.77
H 0.62 0.43 1.60
H -0.77 2.18 1.45
H -0.72 2.22 -0.29

Product (Å), 0.40 eV from the start
N -1.30 -1.32 -1.04
C 0.13 -1.42 -0.84
C 0.71 -0.02 -0.66
S 2.52 -0.18 -0.56
C 0.18 0.60 0.59
N -0.56 1.63 0.67
Cl -1.40 2.01 3.60
H -1.68 -2.20 -1.38
H -1.78 -1.12 -0.16
H 0.44 -2.04 0.01
H 0.57 -1.86 -1.73
H 0.44 0.58 -1.53
H 2.78 1.12 -0.40
H 0.45 0.10 1.52
H -1.10 1.98 2.32
H -0.76 2.03 -0.25

Bond lengths, start to saddle to product (Å; atoms in order): C5–Cl7 1.86, 2.80, 3.68; N6–H15 1.01, 1.02, 1.77; Cl7–H15 2.90, 2.56, 1.32